[1,4] hydrogen shift: 10 computed examples (electronic energies, gas phase; closed-shell steps only)

barrier in kcal/mol
- CN(C)C(=O)C(=S)S → C[NH+](C)C(=O)C(=S)[S-]: 21.0 ± 0.6
- N#CC=[OH+] → [NH+]#CC=O: 55.6 ± 0.3
- N=C1OCSC1=S → N=c1oc[s+][c-]1S: 80.3 ± 0.5
- N=NC1=C(N)NC1 → N/N=C1\[CH-][NH+]=C1N: 56.6 ± 0.6
- O=C(O)C=[OH+] → O=CC(=O)[OH2+]: 17.8 ± 0.2
- C#CN(C)C(F)=S → C=[C-][N+](=C)C(F)=S: 71.4 ± 0.5
- COCN=C=CBr → CO/C=N\[C]CBr: 59.9 ± 0.5
- CC(=O)C=[OH+] → CC(=[OH+])C=O: 2.6 ± 0.2
- [OH+]=Cc1ccncc1 → O=CC1=CC=[N+]=CC1: 40.5 ± 0.6
- N=C=C=NCC1(S)CC1 → N=C=C=[NH+]CC1([S-])CC1: 32.4 ± 2.1